Calculated reaction energies (gas phase, electronic energies; ±0.7 kcal/mol)

# CC(=O)N[SH+][c-]1cnnc1

| product | reaction energy (kcal/mol) |
|---|---|
| C/C([O-])=N/[SH+]C1C=NN=C1 | 4 |